[1,5] shift of a group, calculated (electronic energies, gas phase; closed-shell steps only)

barrier, reaction energy in eV
C=C1C/C1=C/O[SiH3]>>O=CC1=C(C[SiH3])C1  2.50 ± 0.02  0.67 ± 0.02
CO/C([O-])=C\[N+](C)=O>>CO/[N+](C)=C\C(=O)[O-]  2.96 ± 0.02  0.87 ± 0.02
N[C@@H]1C(=O)SC=CC(=O)[C@H]1S>>N[C@@H]1C(=O)O/C(=C\C=S)[C@H]1S  2.06 ± 0.03  0.03 ± 0.03
C=C(C)N=C=CC>>C#C/N=C(/C)CC  3.78 ± 0.09  0.31 ± 0.02
CN=C=CC(CCl)=C1CC1>>C=C1C/C(=N\C)C=C1CCl  1.68 ± 0.03  -2.00 ± 0.03
COC1=CC(CO)N=C1>>COC1=CN=CC1CO  2.02 ± 0.03  0.23 ± 0.03